Calculated reactions, lowest barriers found (electronic energies, gas phase; relative to the pair in contact; products in contact; ±2 kJ/mol)

product, reaction energy, barrier (kJ/mol)

Reactions of COc1ccc(C(C)Cl)cc1.[F-]
COc1ccc(C(C)F)cc1.[Cl-]	-105	55  (substitution at carbon)
CF.COc1ccc([CH-]Cl)cc1	+175	357  (substitution at carbon)

Reactions of C#CCCCCl.[F-]
C#CCCCF.[Cl-]	-95	39  (substitution at carbon)
C#CCC=C.F.[Cl-]	-62	44  (loss of chloride)
[CH-]=C(F)CCCCl	+69	83  (addition)
FCCCCl.[C-]#C	+133	222  (substitution at carbon)
FCCCl.[CH-]=C=C	+146	236  (substitution at carbon)

Reactions of CC(=O)C(C)Cl.[F-]
C/C([O-])=C(/C)Cl.F	+3	10  (hydrogen transfer between molecules)
C=C([O-])C(C)Cl.F	+1	15  (hydrogen transfer between molecules)
CC(=O)C(C)F.[Cl-]	-89	23  (substitution at carbon)
C=CC(C)=O.F.[Cl-]	-57	54  (loss of chloride)